Computed reactions, easiest found (gas phase, electronic energies; relative to separate molecules; from a machine-learned potential, ±1 kcal/mol)

From C/N=C\OC(C)=O.Nc1ccccc1
  CNC(Nc1ccccc1)OC(C)=O   activation energy 45.1 kcal/mol, reaction energy -16.7 kcal/mol
  C/N=C\OC(=O)CC1C=CCC=C1N   activation energy 72.9 kcal/mol, reaction energy 10.3 kcal/mol

* * *

From C=NCC1CCC1.Nc1ccccc1
  N[C@]12C=C[C@H](C=C1)CN2CC1CCC1   activation energy 38.5 kcal/mol, reaction energy 16.6 kcal/mol
  NC1=CC=CC(C/N=C/C2CCC2)C1   activation energy 45.8 kcal/mol, reaction energy 3.4 kcal/mol